Computed activation energies (gas phase, electronic energies; closed-shell steps only)

{"reactant": "ClC1=CPCO1", "reactions_ev": [{"product": "C=[PH]=CC(=O)Cl", "barrier": 1.59, "error": 0.02, "type": "ring opening"}, {"product": "ClC1=C[P-]C[OH+]1", "barrier": 2.83, "error": 0.02, "type": "hydrogen shift"}, {"product": "P=CC1(Cl)CO1", "barrier": 3.03, "error": 0.02, "type": "[1,3] shift of a group"}]}
{"reactant": "CO[C@@H]1O[C@H]1OC", "reactions_ev": [{"product": "COC(C=O)OC", "barrier": 1.81, "error": 0.01}, {"product": "COCC(=O)OC", "barrier": 2.24, "error": 0.01}, {"product": "CO[C]C(O)OC", "barrier": 2.35, "error": 0.01}]}
{"reactant": "C#CC(Br)=C(C)C", "reactions_ev": [{"product": "C=C=C(Br)C(=C)C", "barrier": 2.19, "error": 0.02, "type": "[1,5] hydrogen shift"}, {"product": "CC(C)=C=C=CBr", "barrier": 2.58, "error": 0.02, "type": "[1,3] shift of a group"}, {"product": "C#C/C(C)=C(/C)Br", "barrier": 3.96, "error": 0.02}]}
{"reactant": "COC1(N)OS1", "reactions_ev": [{"product": "COC(=[NH2+])O[S-]", "barrier": 0.46, "error": 0.02, "type": "ring opening"}, {"product": "COC(N)=S=O", "barrier": 0.77, "error": 0.02, "type": "ring opening"}]}
{"reactant": "C[BH2-]/[O+]=C/CF", "reactions_ev": [{"product": "CBOCCF", "barrier": 0.52, "error": 0.02, "type": "[1,3] hydrogen shift"}, {"product": "BOC(C)CF", "barrier": 1.0, "error": 0.02, "type": "[1,3] shift of a group"}, {"product": "C[BH2-][OH+]/C=C/F", "barrier": 3.15, "error": 0.02, "type": "[1,3] hydrogen shift"}]}
{"reactant": "CO[C@@H]([SiH3])O[C@H](C)Br", "reactions_ev": [{"product": "Br.C=COC([SiH3])OC", "barrier": 1.64, "error": 0.02, "type": "loss of hydrogen bromide"}, {"product": "CC(Br)OC=[SiH2].CO", "barrier": 2.93, "error": 0.03, "type": "loss of methanol"}, {"product": "COC([SiH3])OCCBr", "barrier": 2.94, "error": 0.03}, {"product": "C=CBr.COC(O)[SiH3]", "barrier": 3.24, "error": 0.02}]}
{"reactant": "C/C=C(C)\\C(N)=N\\CCBr", "reactions_ev": [{"product": "C=C/C(C)=C(/N)NCCBr", "barrier": 1.4, "error": 0.03, "type": "[1,5] hydrogen shift"}, {"product": "C=NC(=N)/C(C)=C\\C.CBr", "barrier": 2.76, "error": 0.03, "type": "loss of bromomethane"}]}
{"reactant": "CC/C(Cl)=C(\\Cl)CC", "reactions_ev": [{"product": "CC=C=C(Cl)CC.Cl", "barrier": 3.11, "error": 0.02, "type": "loss of hydrogen chloride"}]}
{"reactant": "C[C@@H]1[C@@H](C)[C@@H](O)S[C@@H]1C", "reactions_ev": [{"product": "C[C@@H]([C@@H](C)S)[C@@H](C)C=O", "barrier": 2.05, "error": 0.03}]}
{"reactant": "C=C=C=CC", "reactions_ev": [{"product": "C=CC#CC", "barrier": 2.72, "error": 0.01, "type": "[1,5] hydrogen shift"}, {"product": "C#CC(=C)C", "barrier": 3.79, "error": 0.09, "type": "[1,3] shift of a group"}]}
{"reactant": "C=CC1/C(=C\\S)C1(C)C", "reactions_ev": [{"product": "C[C@@H]1[C@H]2C(C)(C)[C@@]12C=S", "barrier": 1.25, "error": 0.03}, {"product": "C=CCC(C=S)=C(C)C", "barrier": 1.82, "error": 0.03}, {"product": "C=C(C)C(/C=C/C)=C/S", "barrier": 2.02, "error": 0.03}]}
{"reactant": "C/N=C\\C1=CC(=O)C(=O)CC1", "reactions_ev": [{"product": "C=N/C=C1/CCC(=O)C(=O)C1", "barrier": 1.6, "error": 0.03, "type": "[1,5] hydrogen shift"}, {"product": "C/N=C\\C1=CC(=O)C(C=O)C1", "barrier": 3.42, "error": 0.03}]}